Computed reactant, transition state and product (gas phase, electronic energies; ±2 kJ/mol)

C[C@@H]1CCN[C@H]1C=O → C[C@@H]1CCN2[C@H]1[C@H]2O

Start (Å)
C -0.2 -1.4 1.4
C 0.0 -0.1 0.7
C -1.2 0.8 0.5
C -0.7 1.7 -0.6
N 0.2 0.9 -1.4
C 0.5 -0.3 -0.8
C 2.0 -0.7 -0.8
O 2.4 -1.8 -0.9
H -0.5 -1.2 2.5
H -1.0 -2.0 1.0
H 0.7 -2.1 1.4
H 0.8 0.4 1.2
H -1.4 1.3 1.4
H -2.0 0.2 0.2
H -1.5 2.2 -1.2
H -0.1 2.6 -0.2
H -0.2 0.8 -2.4
H -0.1 -1.2 -1.2
H 2.6 0.2 -0.7

Saddle point (Å), 239 kJ/mol above the start
C -0.7 -1.4 1.6
C -0.1 -0.3 0.8
C -1.0 0.9 0.5
C -0.3 1.6 -0.7
N 0.4 0.5 -1.4
C 0.5 -0.7 -0.5
C 1.7 -0.1 -1.0
O 2.1 -0.5 -2.2
H -1.1 -1.0 2.6
H -1.5 -1.8 1.1
H -0.0 -2.2 1.8
H 0.8 0.1 1.4
H -1.2 1.5 1.3
H -2.0 0.5 0.2
H -1.0 2.0 -1.4
H 0.4 2.3 -0.4
H 0.9 0.1 -2.4
H 0.1 -1.6 -0.9
H 2.4 0.4 -0.3

Product (Å), 72 kJ/mol from the start
C -0.8 -1.4 1.6
C -0.1 -0.3 0.9
C -1.0 0.9 0.6
C -0.3 1.6 -0.6
N 0.2 0.5 -1.4
C 0.4 -0.7 -0.5
C 1.5 0.1 -1.1
O 2.2 -0.4 -2.2
H -1.1 -1.1 2.6
H -1.6 -1.8 1.0
H -0.1 -2.3 1.7
H 0.8 -0.0 1.5
H -1.0 1.6 1.5
H -2.0 0.6 0.4
H -1.1 2.2 -1.1
H 0.5 2.3 -0.3
H 1.6 -0.5 -2.9
H 0.1 -1.6 -0.9
H 2.1 0.7 -0.5

Bond lengths, start to saddle to product (Å; atoms in order): N5-H17 1.01, 1.24, 2.32; N5-C7 2.44, 1.56, 1.44; O8-H17 3.91, 1.36, 0.96